Computed reactions, easiest found (gas phase, electronic energies; products apart; closed-shell steps only)

CNNCC(C)C

| product | barrier (kcal/mol) | reaction energy (kcal/mol) | kind |
|---|---|---|---|
| C=N.CC(C)CN | 66.9 ± 2.1 | -4.9 ± 0.5 |  |
| CC(C)C=N.CN | 67.0 ± 2.1 | -8.9 ± 0.5 | loss of methylamine |
| C=C(C)C.CNN | 73.6 ± 2.1 | 16.2 ± 0.5 |  |
| [CH2-][NH2+]NCC(C)C | 81.8 ± 0.5 | 57.2 ± 0.5 | [1,2] hydrogen shift |

C[C@@H](O)[C@@H](O)[C@H](S)NO

| product | barrier (kcal/mol) | reaction energy (kcal/mol) | kind |
|---|---|---|---|
| C[C@@H](O)[C@@H](O)[C@H]([S-])[NH2+]O | 28.1 ± 0.6 | 7.9 ± 0.6 | [1,3] hydrogen shift |
| C[C@@H](O)[C@@H](O)C(=N)S.O | 62.4 ± 0.6 | -30.6 ± 0.6 | loss of water |